Partners for S=C=NCc1ccncc1: lowest computed barriers found (gas phase, electronic energies; relative to separate molecules; closed-shell steps only; ±0.9 kcal/mol)

hydrogen bromide: S/C(Br)=N/Cc1ccncc1, barrier 20 kcal/mol, ΔE -1 kcal/mol
silane: [SiH3]N(C=S)Cc1ccncc1, barrier 36 kcal/mol, ΔE -33 kcal/mol
boron trifluoride: F[B-](F)(F)C(=[SH+])/N=C\c1ccncc1, barrier 68 kcal/mol, ΔE +17 kcal/mol
hydroxylamine: ON/C(S)=N\Cc1ccncc1, barrier 32 kcal/mol, ΔE -2 kcal/mol
ethanol: CCO/C(S)=N\Cc1ccncc1, barrier 35 kcal/mol, ΔE -4 kcal/mol
methyl hydroperoxide: COOC(=S)NCc1ccncc1, barrier 41 kcal/mol, ΔE -19 kcal/mol
hydrogen fluoride: F/C(S)=N\Cc1ccncc1, barrier 38 kcal/mol, ΔE +4 kcal/mol
hydrogen cyanide: N=CC(=S)/N=C\c1ccncc1, barrier 45 kcal/mol, ΔE +4 kcal/mol
dimethylborane: CB(C)C1C=NCC=C1CN=C=S, barrier 34 kcal/mol, ΔE -5 kcal/mol
cyclopentadiene: S=C1[C@H]2C=C[C@H](C2)N1Cc1ccncc1, barrier 26 kcal/mol, ΔE -18 kcal/mol